Calculated reactions (gas phase, no zero-point energy; relative to separate molecules)

reactant: CC#CCOC(O)O
product: CC#CCO.O=CO
barrier: 168 ± 1 kJ/mol

reactant: CC#CCOC(O)O
product: CC#CCOC=O.O
barrier: 184 ± 1 kJ/mol

reactant: CC#CCOC(O)O
product: C=C=CC.O=C(O)O
barrier: 216 ± 2 kJ/mol

reactant: CC#CCOC(O)O
product: CC1=CCOC(O)O1
barrier: 318 ± 1 kJ/mol

---

reactant: C=C=NC(C)OC
product: C=COC.CC#N
barrier: 147 ± 2 kJ/mol

reactant: C=C=NC(C)OC
product: C=C/N=C/C.C=O
barrier: 188 ± 2 kJ/mol

reactant: C=C=NC(C)OC
product: C=C=N.C=COC
barrier: 250 ± 2 kJ/mol

reactant: C=C=NC(C)OC
product: C#C/N=C\C.CO
barrier: 260 ± 2 kJ/mol

reactant: C=C=NC(C)OC
product: CC=O.CCC#N
barrier: 309 ± 2 kJ/mol

reactant: C=C=NC(C)OC
product: C=C=NC=C.CO
barrier: 309 ± 2 kJ/mol

---

reactant: C/C(C#N)=C/S.NC/C(S)=C\F
product: C[C@@H](C#N)[C@H](S)[C@H](F)C(=S)CN
barrier: 117 ± 4 kJ/mol

reactant: C/C(C#N)=C/S.NC/C(S)=C\F
product: C[C@@](C#N)(C=S)[C@H](F)[C@H](S)CN
barrier: 120 ± 4 kJ/mol